Loss of ammonia, calculated (gas phase, no zero-point energy; products apart; closed-shell steps only; ±3 kJ/mol)

barrier, reaction energy in kJ/mol
CNC/C=C\SN>>CN/C=C/C=S.N  213  -25
CCO[C@H](N)[C@@H](N)O>>CCOC(N)C=O.N  172  63
CC#CN(C)C(N)S>>CC#CN(C)C=S.N  136  -3
C=CC(N)/C=C/CC=S>>C=C/C=C\C=C/C=S.N  288  10
CC/C(N)=C(/C)OC(C)N>>C=CO/C(C)=C(/N)CC.N  330  86
C#CC(C(=C)S)N(C)N>>C#C/C(=N\C)C(=C)S.N  246  -67